[R]CC(=O)O with phosphaethene (addition): calculated barriers against R (gas phase, electronic energies; relative to separate molecules; lowest routes found; ±0.03 eV)

R = 4-methoxyphenyl: C=P.COc1ccc(CC(=O)O)cc1 → COc1ccc(CC(=O)OPC)cc1

barrier relative to R = H, reaction energy (eV)
- carboxymethyl  -0.06  -1.50
- mercapto  -0.02  -1.46
- 4-fluorophenyl  -0.02  -1.46
- 2-furyl  -0.01  -1.45
- cyclopropyl  -0.01  -1.44
- 4-methoxyphenyl  0.00  -1.43
- H  0.00  -1.43
- 2-oxopropyl  0.00  -1.45
- phenyl  0.00  -1.45
- cyano  0.01  -1.45
- ethynyl  0.01  -1.44
- 4-pyridyl  0.01  -1.44
- allyl  0.01  -1.43
- oxiranyl  0.02  -1.44
- acetoxy  0.02  -1.45
- methyl  0.02  -1.44
- fluoro  0.02  -1.45
- methoxymethyl  0.03  -1.44
- trifluoromethoxy  0.03  -1.46
- methylthio  0.04  -1.46
- phenoxy  0.04  -1.45
- carboxy  0.04  -1.45
- hydroxy  0.05  -1.44
(R = H: 0.55 eV)